Loss of hydrogen bromide, calculated barrier and reaction energy (gas phase, no zero-point energy; products apart; closed-shell steps only)

(barrier, reaction energy; kJ/mol)
- CCC(C)(Br)NC → Br.C=C(CC)NC: 86 ± 2, +96 ± 2
- COC(C)(Br)OC(C)C → Br.C=C(OC)OC(C)C: 93 ± 3, +101 ± 3
- CN(N)CC(O)(Br)CCl → Br.CN(N)CC(=O)CCl: 146 ± 3, +66 ± 3
- BrCC1(Br)CC=CO1 → Br.BrCc1ccco1: 149 ± 2, +17 ± 2
- C=C([C@@H](C)CPN)[C@H](O)Br → Br.C=C(C=O)C(C)CPN: 151 ± 3, +53 ± 3
- CC(F)(Br)OCBr → Br.C=C(F)OCBr: 166 ± 2, +112 ± 2
- CSC/C=C(\C)C(O)Br → Br.CS/C=C/C(C)=C\O: 179 ± 3, +69 ± 3
- C[C@H](P)[C@@](Cl)(Br)CO → Br.CC(P)/C(Cl)=C/O: 203 ± 2, +51 ± 3
- C=C1OCCC1Br → Br.C=C1C=CCO1: 211 ± 2, +68 ± 2
- CC(C)(Br)C(N)N → Br.CC(C)=C(N)N: 215 ± 2, +71 ± 2
- CNP(Br)CC(C)Br → Br.CN/P=C\C(C)Br: 224 ± 2, +173 ± 2
- C[C@]1(Br)C[C@@H](F)OC1=O → Br.C=C1CC(F)OC1=O: 239 ± 9, +77 ± 3